[R]C(O)Cc1cccs1: computed barriers against R (gas phase, electronic energies; closed-shell steps only; lowest routes found)

R = hydroxymethyl: OCC(O)Cc1cccs1 → Cc1cccs1.O=CCO

barrier, kcal/mol
CSC(O)Cc1cccs1 → CSC=O.Cc1cccs1: 83 ± 2
OCC(O)Cc1cccs1 → Cc1cccs1.O=CCO: 89 ± 1
OCCc1cccs1 → C=O.Cc1cccs1: 93 ± 1
CC(O)Cc1cccs1 → CC=O.Cc1cccs1: 90 ± 1
Nc1ccc(C(O)Cc2cccs2)cc1 → Cc1cccs1.Nc1ccc(C=O)cc1: 86 ± 1